Calculated start, saddle point and product (gas phase, no zero-point energy; machine-learned potential, ±3 kJ/mol)

C=CC(C)(C)CC(C)=S → C=C1CC(C)(C)C(C)S1

Start (Å)
C 1.871 1.514 0.355
C 1.160 0.545 -0.220
C -0.330 0.526 -0.442
C -0.582 0.300 -1.935
C -0.995 1.831 -0.018
C -0.991 -0.609 0.395
C -0.311 -1.951 0.326
C 0.649 -2.243 1.439
S -0.623 -3.031 -0.850
H 2.943 1.430 0.447
H 1.413 2.413 0.744
H 1.687 -0.325 -0.601
H -0.152 1.122 -2.508
H -0.137 -0.631 -2.281
H -1.652 0.255 -2.139
H -0.621 2.665 -0.611
H -2.073 1.762 -0.169
H -0.815 2.048 1.035
H -1.004 -0.283 1.439
H -2.020 -0.712 0.051
H 0.082 -2.348 2.367
H 1.204 -3.158 1.256
H 1.333 -1.405 1.582

Saddle point (Å), 171 kJ/mol above the start
C 1.864 0.304 0.470
C 1.052 0.137 -0.659
C -0.431 0.433 -0.583
C -1.033 0.374 -1.985
C -0.697 1.823 0.008
C -1.134 -0.647 0.349
C -0.156 -1.754 0.604
C 0.559 -1.725 1.805
S 0.574 -2.382 -0.761
H 2.933 0.184 0.350
H 1.577 1.068 1.184
H 1.495 -0.048 -1.628
H -0.566 1.121 -2.631
H -0.882 -0.612 -2.421
H -2.102 0.580 -1.948
H -0.240 2.600 -0.604
H -1.772 2.002 0.038
H -0.319 1.916 1.025
H -1.457 -0.188 1.286
H -2.015 -1.014 -0.175
H 0.104 -1.267 2.679
H 1.291 -2.501 1.988
H 1.391 -0.691 1.271

Product (Å), -82 kJ/mol from the start
C 2.155 0.931 0.223
C 1.169 0.118 -0.603
C -0.324 0.434 -0.353
C -1.155 -0.046 -1.542
C -0.572 1.922 -0.138
C -0.693 -0.374 0.897
C -0.119 -1.751 0.723
C -0.634 -2.885 1.202
S 1.351 -1.668 -0.243
H 3.167 0.559 0.068
H 2.130 1.982 -0.062
H 1.394 0.245 -1.663
H -0.856 0.478 -2.450
H -1.034 -1.116 -1.708
H -2.212 0.157 -1.367
H -0.237 2.504 -0.999
H -1.640 2.102 -0.010
H -0.062 2.296 0.748
H -0.245 0.095 1.778
H -1.771 -0.416 1.052
H -1.544 -2.859 1.785
H -0.168 -3.845 1.035
H 1.936 0.852 1.288

Changing bonds at start, saddle and product (Å; atoms numbered as listed): C8–H23 1.09, 1.43, 4.54; C1–H23 3.21, 1.36, 1.09; C2–S9 4.05, 2.56, 1.83


CN1C[C@@H](N)[C@@]1(C)CCl → C/C(=C/N)CCl.C=NC (retro-[2+2] cycloaddition)

Start (Å)
C -2.192 0.364 0.565
N -1.127 -0.093 -0.298
C -0.707 -1.500 -0.111
C 0.713 -1.054 0.268
N 1.814 -1.730 -0.364
C 0.255 0.405 -0.073
C 0.464 1.393 1.062
C 0.829 1.028 -1.334
Cl 0.593 0.046 -2.809
H -2.317 1.442 0.469
H -3.123 -0.103 0.246
H -2.042 0.126 1.628
H -0.754 -2.072 -1.039
H -1.251 -2.032 0.672
H 0.862 -1.122 1.347
H 1.804 -1.605 -1.367
H 2.704 -1.415 -0.008
H 1.531 1.560 1.210
H -0.002 2.357 0.856
H 0.054 1.007 1.994
H 0.338 1.979 -1.530
H 1.901 1.187 -1.235

Saddle point (Å), 250 kJ/mol above the start
C -2.436 -0.142 1.068
N -1.788 -0.190 -0.216
C -0.828 -1.280 -0.282
C 0.521 -0.776 0.244
N 1.546 -1.746 -0.122
C 0.754 0.656 -0.202
C 0.463 1.802 0.706
C 1.468 0.948 -1.460
Cl 0.685 0.219 -2.932
H -2.917 0.821 1.217
H -3.214 -0.917 1.085
H -1.765 -0.355 1.908
H -0.711 -1.568 -1.327
H -1.143 -2.156 0.298
H 0.474 -0.761 1.337
H 1.634 -1.801 -1.130
H 2.447 -1.476 0.250
H 1.382 2.304 1.032
H -0.147 2.554 0.203
H -0.070 1.479 1.599
H 1.515 2.015 -1.651
H 2.478 0.538 -1.477

Product (Å), 25 kJ/mol from the start
C -2.637 -0.655 1.438
N -2.514 -0.249 0.051
C -1.758 -0.954 -0.681
C 1.260 -0.343 0.561
N 1.917 -1.519 0.228
C 1.164 0.762 -0.196
C 0.240 1.882 0.169
C 1.933 0.890 -1.460
Cl 1.111 0.100 -2.875
H -2.269 0.151 2.073
H -3.689 -0.798 1.676
H -2.086 -1.574 1.667
H -1.617 -0.678 -1.720
H -1.218 -1.832 -0.312
H 0.717 -0.395 1.496
H 2.505 -1.491 -0.589
H 2.341 -2.010 0.994
H 0.767 2.839 0.189
H -0.578 1.968 -0.549
H -0.206 1.718 1.148
H 2.052 1.930 -1.748
H 2.915 0.425 -1.407

Changing bonds at start, saddle and product (Å; atoms numbered as listed): N2–C6 1.49, 2.68, 3.82; C3–C4 1.54, 1.53, 3.32


C#CS[C@](F)(CC)[C@H](C)OC → C=C=S.CC/C(F)=C(/C)OC

Start (Å)
C 2.171 1.718 -2.784
C 1.169 1.846 -2.118
S -0.215 2.113 -1.202
C -0.648 0.399 -0.705
F -0.905 -0.336 -1.849
C -1.942 0.563 0.080
C -2.570 -0.734 0.573
C 0.529 -0.265 0.022
C 0.498 -1.785 0.020
O 0.528 0.261 1.336
C 1.829 0.425 1.862
H 3.040 1.597 -3.382
H -2.638 1.073 -0.588
H -1.739 1.224 0.921
H -2.642 -1.467 -0.229
H -2.003 -1.163 1.395
H -3.577 -0.531 0.932
H 1.441 0.050 -0.496
H 1.394 -2.154 0.518
H -0.370 -2.172 0.544
H 0.495 -2.164 -0.999
H 2.408 1.122 1.251
H 2.362 -0.527 1.921
H 1.717 0.829 2.862

Saddle point (Å), 180 kJ/mol above the start
C 1.939 1.326 -1.651
C 0.921 1.961 -2.066
S -0.675 2.063 -2.016
C -0.920 0.097 -0.684
F -1.427 -0.697 -1.659
C -1.977 0.674 0.210
C -2.567 -0.392 1.132
C 0.344 -0.321 -0.202
C 0.847 -1.691 -0.600
O 0.538 0.075 1.117
C 1.886 0.135 1.546
H 3.004 1.237 -1.701
H -2.757 1.110 -0.413
H -1.528 1.476 0.790
H -3.009 -1.204 0.558
H -1.796 -0.802 1.783
H -3.344 0.045 1.755
H 1.260 0.452 -0.928
H 1.912 -1.788 -0.403
H 0.313 -2.467 -0.049
H 0.688 -1.844 -1.664
H 2.459 0.830 0.930
H 2.360 -0.847 1.529
H 1.861 0.496 2.570

Product (Å), 15 kJ/mol from the start
C 2.004 1.244 -2.165
C 0.883 1.902 -2.332
S -0.454 2.672 -2.530
C -0.902 -0.449 -0.112
F -1.327 -0.971 -1.293
C -1.845 0.545 0.458
C -3.179 -0.089 0.849
C 0.235 -0.915 0.406
C 1.086 -1.973 -0.214
O 0.608 -0.445 1.647
C 1.838 0.267 1.636
H 2.956 1.742 -2.281
H -2.008 1.329 -0.284
H -1.371 1.001 1.324
H -3.631 -0.596 -0.000
H -3.035 -0.819 1.644
H -3.875 0.670 1.203
H 1.972 0.193 -1.924
H 2.077 -1.597 -0.476
H 1.225 -2.790 0.494
H 0.618 -2.359 -1.114
H 1.800 1.090 0.919
H 2.676 -0.387 1.389
H 1.979 0.657 2.638

Changing bonds at start, saddle and product (Å; atoms numbered as listed): S3–C4 1.84, 2.39, 3.97; C8–H18 1.09, 1.40, 3.11; C1–H18 2.92, 1.32, 1.08